Isomers, calculated energies in kJ/mol (gas phase, no zero-point energy; best shapes found; machine-learned potential, ±3 kJ/mol)

| isomer | energy |
|---|---|
| Cc1nnn(C)c1C#N | 0 |
| CN1N=NC2=C1C(=N)C2 | 205 |
| C=c1nnn(C)c1=C=N | 222 |
| C=C1N=NN(C)C12C=N2 | 286 |